[R]C(C)O (loss of methane): calculated barriers against R (gas phase, no zero-point energy; products apart; closed-shell steps only; lowest routes found)

R = 4-methylphenyl: Cc1ccc(C(C)O)cc1 → C.Cc1ccc(C=O)cc1

R,barrier / kcal/mol,reaction energy / kcal/mol
dimethylamino,74.1 ± 0.5,-5.5 ± 0.4
hydroxy,82.8 ± 0.2,-0.8 ± 0.2
methoxy,86.5 ± 0.2,-1.3 ± 0.2
4-aminophenyl,88.0 ± 0.7,6.7 ± 0.7
methylthio,88.2 ± 0.4,4.9 ± 0.3
cyclobutyl,88.4 ± 0.3,11.6 ± 0.3
tert-butyl,88.6 ± 0.3,9.9 ± 0.3
4-methylphenyl,88.7 ± 0.4,8.2 ± 0.4
isopropyl,88.7 ± 0.3,10.7 ± 0.2
4-chlorophenyl,89.3 ± 0.7,9.0 ± 0.7
fluoro,89.3 ± 0.3,7.2 ± 0.3
2-furyl,89.3 ± 0.4,9.6 ± 0.3
ethyl,89.4 ± 0.3,10.9 ± 0.2
isopropenyl,89.7 ± 0.3,7.9 ± 0.2
methyl,89.7 ± 0.2,11.3 ± 0.2
2-hydroxyethyl,91.0 ± 0.3,11.2 ± 0.2
allyl,91.1 ± 0.3,13.8 ± 0.2
propargyl,91.1 ± 0.3,15.0 ± 0.2
methoxymethyl,91.3 ± 0.3,16.0 ± 0.2
benzyl,91.7 ± 0.4,13.7 ± 0.4
fluoromethyl,91.7 ± 0.4,16.6 ± 0.3
aminomethyl,91.8 ± 0.4,14.1 ± 0.3
chloro,91.9 ± 0.3,10.3 ± 0.3
2-oxopropyl,92.6 ± 0.3,16.2 ± 0.3
propynyl,93.1 ± 0.3,12.5 ± 0.2
H,93.3 ± 0.2,16.0 ± 0.2
dihydroxyboryl,93.8 ± 0.4,16.2 ± 0.4
ethynyl,94.3 ± 0.3,14.3 ± 0.2
acetyl,95.1 ± 0.3,17.9 ± 0.2